Isomers, calculated energies in kcal/mol (gas phase, electronic energies; best shapes found; ±0.5 kcal/mol)

CC/C(O)=C\C#N < CC1C(=N)C=C1O < C/C=C(\O)C=C=N < C=C/C(O)=C\[C]N
0.0, 24.0, 29.6, 56.2